Calculated barriers for different R in [R]C1=CCC1 with vinyl alcohol (addition) (gas phase, no zero-point energy; relative to separate molecules; lowest routes found; machine-learned potential)

R = dihydroxyboryl: C=CO.OB(O)C1=CCC1 → O=CC[C@H]1CC[C@@H]1B(O)O

| R | barrier (kcal/mol) | reaction energy (kcal/mol) |
|---|---|---|
| carboxy | 22.8 ± 0.4 | -36.0 ± 0.4 |
| trimethylsilyl | 22.8 ± 0.8 | -33.4 ± 0.8 |
| formyl | 23.0 ± 0.4 | -33.9 ± 0.4 |
| dihydroxyboryl | 23.7 ± 0.7 | -30.9 ± 0.7 |
| silyl | 25.1 ± 0.6 | -33.5 ± 0.6 |
| methylsulfinyl | 25.9 ± 0.7 | -39.6 ± 0.7 |
| difluoromethyl | 26.2 ± 0.7 | -38.9 ± 0.7 |
| bromo | 27.4 ± 0.6 | -38.0 ± 0.6 |
| methylthio | 27.5 ± 0.6 | -33.4 ± 0.6 |
| oxiranyl | 28.4 ± 0.4 | -35.4 ± 0.4 |
| aminomethyl | 29.1 ± 0.6 | -34.5 ± 0.6 |
| cyanomethyl | 29.3 ± 0.7 | -36.2 ± 0.7 |
| methyl | 29.7 ± 0.3 | -34.7 ± 0.3 |
| propargyl | 30.8 ± 0.4 | -36.6 ± 0.4 |